Calculated reactions (gas phase, no zero-point energy; relative to separate molecules; closed-shell steps only)

{"reactant": "NC1(N)SNCC1=S", "reactions_kcal_mol": [{"product": "NC(N)=C([S-])C[NH+]=S", "barrier": 35.8, "error": 2.1, "type": "ring opening"}, {"product": "N=C([NH3+])C1([S-])CNS1", "barrier": 60.3, "error": 0.6}, {"product": "NC1(N)SN2CC21S", "barrier": 61.3, "error": 0.6}]}

---

{"reactant": "C#CO/C(C)=C(/C)OC", "reactions_kcal_mol": [{"product": "C=C=C(C)OC.C=C=O", "barrier": 45.3, "error": 0.4, "type": "loss of ketene"}]}

---

{"reactant": "C=C(F)OC(C)(C)C=O", "reactions_kcal_mol": [{"product": "CC(C)=COCC(=O)F", "barrier": 33.7, "error": 0.7, "type": "[3,3] sigmatropic shift"}, {"product": "CC(=O)F.CC(C)=C=O", "barrier": 51.2, "error": 0.6}]}

---

{"reactant": "CN(O)C1(F)CN1P", "reactions_kcal_mol": [{"product": "C/[N+]([O-])=C(\\F)CNP", "barrier": 22.2, "error": 0.6}, {"product": "CN(O)C(C)(F)N=P", "barrier": 52.5, "error": 2.1}, {"product": "CN(O)C(F)/C=N/P", "barrier": 56.9, "error": 0.6}, {"product": "CN(O)C1=NC1.FP", "barrier": 62.0, "error": 0.7}, {"product": "C=NC1(F)CN1P.O", "barrier": 66.5, "error": 0.6, "type": "loss of water"}]}

---

{"reactant": "CB[C@@](C)(F)C(=O)[C@@H](C)Cl", "reactions_kcal_mol": [{"product": "C=CC(=O)C(C)(F)BC.Cl", "barrier": 47.5, "error": 0.7, "type": "loss of hydrogen chloride"}]}

---

{"reactant": "COC1=CC(=S)C1(C)C", "reactions_kcal_mol": [{"product": "COC(C=C=S)=C(C)C", "barrier": 30.8, "error": 0.6, "type": "ring opening"}, {"product": "CC1(C)C(S)=CC12CO2", "barrier": 89.2, "error": 0.7}]}

---

{"reactant": "CP1COC1=S", "reactions_kcal_mol": [{"product": "C=PC.O=C=S", "barrier": 40.1, "error": 0.5, "type": "retro-[2+2] cycloaddition"}, {"product": "C=O.CP=C=S", "barrier": 47.1, "error": 0.4, "type": "retro-[2+2] cycloaddition"}, {"product": "SC12CP1CO2", "barrier": 77.9, "error": 0.5}]}

---

{"reactant": "C/C(=C/S)CN.COC(C)(C)N", "reactions_kcal_mol": [{"product": "COC(C)(C)N[C@@H](S)[C@@H](C)CN", "barrier": 65.5, "error": 0.9, "type": "addition"}]}